Loss of isocyanic acid, calculated reaction energy (gas phase, electronic energies; products apart; closed-shell steps only; machine-learned potential)

(reaction energy; kcal/mol)
NC(=O)C1C=CC=C1>>C1=CCC=C1.N=C=O  15.9 ± 0.6
[N-]=[N+]=NC(=O)CC(N)=O>>C=C(O)N=[N+]=[N-].N=C=O  36.5 ± 0.6
NC1=C(ON=C=O)C1>>N=C1CC1=O.N=C=O  -48.6 ± 0.6
N#COC1=NC(=O)CC1>>N=C=O.O=C1CC=C=N1  59.7 ± 2.1
NC(=O)c1cnn[nH]1>>N=C=O.c1c[nH]nn1  18.7 ± 0.6